[4+2] cycloaddition, calculated barrier (electronic energies, gas phase; relative to separate molecules; closed-shell steps only; from a machine-learned potential)

(barrier; kcal/mol)
C=P.[SiH3]c1ccccc1 → [SiH3]C1=C[C@H]2C=C[C@@H]1PC2: 18.0 ± 0.7
C=P.CCc1ccccc1 → CCC1=C[C@H]2C=C[C@@H]1CP2: 18.6 ± 0.8
C=P.FC(F)(F)c1ccccc1 → FC(F)(F)C1=C[C@H]2C=C[C@@H]1PC2: 18.7 ± 0.9
C=P.CC(C)c1ccccc1 → CC(C)[C@@]12C=C[C@@H](C=C1)CP2: 19.1 ± 0.8
C=P.CC(C)c1ccccc1 → CC(C)C1=C[C@H]2C=C[C@@H]1CP2: 19.2 ± 0.8
C=C/N=N/C.C=CPC(=O)Cl → CN1N=CCCC1PC(=O)Cl: 19.3 ± 0.8
C1=CCC=C1.O=Cc1ccccc1 → O=CC1=CC=C[C@H]2[C@@H]1[C@@H]1C=C[C@H]2C1: 32.3 ± 0.5
C1=CCC=C1.Clc1ccccc1 → Cl[C@@]12C=C[C@@H](C=C1)[C@H]1C=CC[C@H]12: 33.3 ± 0.9
C=CC(=C)C.c1ccccc1 → C=C(C)[C@H]1C[C@@H]2C=C[C@H]1C=C2: 37.0 ± 0.5
C=CC=C.Fc1ccccc1 → C=C[C@H]1C[C@@H]2C=C[C@H]1C(F)=C2: 37.2 ± 0.8
C=COC.COc1ccccc1 → COC1=C[C@H]2C=C[C@@H]1[C@H](OC)C2: 38.6 ± 0.5
C=CO.Sc1ccccc1 → O[C@H]1C[C@@]2(S)C=C[C@@H]1C=C2: 39.1 ± 0.7
O=Cc1ccccc1.c1ccoc1 → O=CC1=C[C@H]2[C@@H](C=C1)[C@H]1C=C[C@@H]2O1: 39.3 ± 0.6
C#[N+][O-].Clc1ccccc1 → [O-][N+]1=C[C@@H]2C=C[C@@]1(Cl)C=C2: 39.6 ± 0.8
C=CO.CCc1ccccc1 → CC[C@@]12C=C[C@@H](C=C1)C[C@H]2O: 39.7 ± 0.5
C=COC.OB(O)c1ccccc1 → CO[C@H]1C[C@@H]2C=C[C@H]1C=C2B(O)O: 39.7 ± 0.9
C=CC(=C)C.COc1ccccc1 → CO[C@]12C=CC=C[C@H]1CC=C(C)C2: 40.2 ± 0.7
C#[N+][O-].COC(=O)c1ccccc1 → COC(=O)[C@@]12C=C[C@@H](C=C1)C=[N+]2[O-]: 40.6 ± 2.2
C=CC(=C)OC.COc1ccccc1 → COC1=CC[C@]2(OC)C=CC=C[C@@H]2C1: 42.1 ± 0.7
C=COC.O=Cc1ccccc1 → CO[C@H]1C[C@@]2(C=O)C=C[C@@H]1C=C2: 42.2 ± 0.5
c1ccccc1.c1ccoc1 → C1=C[C@H]2[C@@H]3C=C[C@@H](C=C3)[C@H]2O1: 42.8 ± 0.5
N#Cc1ccccc1.c1ccoc1 → N#C[C@@]12C=C[C@@H](C=C1)[C@H]1C=CO[C@H]12: 43.2 ± 0.9
C#N.C[Si](C)(C)c1ccccc1 → C[Si](C)(C)C1=C[C@H]2C=C[C@@H]1N=C2: 43.6 ± 0.9
C#N.FC(F)(F)c1ccccc1 → FC(F)(F)[C@@]12C=C[C@@H](C=C1)C=N2: 46.0 ± 0.9
[N-]=[N+]=N.c1ccccc1 → N=[N+]1[N-][C@@H]2C=C[C@H]1C=C2: 57.6 ± 0.7